Loss of water, calculated (gas phase, electronic energies; products apart, ions in contact; closed-shell steps only)

(barrier, reaction energy; kcal/mol)
CCC(O)CC=O → CC/C=C/C=O.O: 62.6 ± 0.3, +12.0 ± 0.3
CCC#CC(C)(O)O → CCC#CC(C)=O.O: 44.3 ± 0.3, +5.3 ± 0.3
NC(=O)C(O)CC=O → NC(=O)/C=C/C=O.O: 69.0 ± 0.6, +16.1 ± 0.6
C=C(SC)C(C)(O)CC → C=C(SC)/C(C)=C\C.O: 72.6 ± 0.6, +12.2 ± 0.6
CCC(O)CC=O → CC/C=C\C=O.O: 64.6 ± 0.3, +14.7 ± 0.3
C[C@H](O)[C@@H]1OC[C@@H](CN)O1 → C/C=C1\OCC(CN)O1.O: 84.1 ± 0.7, +12.0 ± 0.7
C#CCC([O-])(O)SC → C#C/C=C(\[O-])SC.O: 27.1 ± 0.6, -13.4 ± 0.6
CC(C)(O)C(=O)OCO → C=C(C)C(=O)OCO.O: 76.1 ± 0.4, +14.9 ± 0.4
O=CCC(O)B(O)O → O.O=C/C=C/B(O)O: 62.7 ± 0.6, +11.0 ± 0.6
CCC1=N[C@H](O)[C@H](N)[C@H]1C → CCC1=C(C)C(N)C=N1.O: 61.2 ± 0.7, +17.3 ± 0.7
CC(O)CC=O → C=CCC=O.O: 72.5 ± 0.2, +18.3 ± 0.2
C[C@H](CF)[C@H](CO)CN(C)O → C=NC[C@@H](CO)[C@H](C)CF.O: 61.5 ± 0.8, -19.0 ± 0.8
C[C@H](N(C)O)[C@@](F)(Br)CN → C/N=C(/C)C(F)(Br)CN.O: 65.0 ± 0.7, -20.9 ± 0.7
CC(N)C(C)(C)CCO → C=CC(C)(C)C(C)N.O: 72.0 ± 0.6, +11.6 ± 0.6
C=C(O)[C@](C)(CC)[C@@H](C)O → C#C[C@](C)(CC)[C@@H](C)O.O: 87.4 ± 0.4, +30.0 ± 0.4
CC(O)C=C=NC(C)(N)N → C=CC=C=NC(C)(N)N.O: 66.8 ± 0.7, +10.9 ± 0.7
N[C@H]1OC[C@H](O)[C@@H]1CBr → N[C@H]1OC=C[C@@H]1CBr.O: 77.8 ± 0.6, +8.2 ± 0.6
C/C=N\C#CC(O)NC → C/C=N\C#C/C=N\C.O: 47.4 ± 0.6, +6.9 ± 0.6
CC(C)(C)C(O)CC=O → CC(C)(C)/C=C/C=O.O: 61.2 ± 0.4, +10.9 ± 0.4
CC(=O)NC(O)CC=O → CC(=O)/N=C/CC=O.O: 61.4 ± 0.6, +25.9 ± 0.6
C[C@H](O)[C@@H]1OC[C@@H](CN)O1 → C=C[C@@H]1OC[C@@H](CN)O1.O: 74.6 ± 0.7, +19.4 ± 0.7
C=CCC(CO)C(=C)C → C=CCC(=C)C(=C)C.O: 70.2 ± 0.4, +8.2 ± 0.4